Calculated barriers (gas phase, electronic energies; relative to separate molecules; closed-shell steps only; from a machine-learned potential)

product, barrier (kJ/mol)

N#C/C=C\CO.NN
N=C(/C=C\CO)NN	225 ± 2
N#C/C=C/[N+](=O)[O-].O
N#CC(O)/C=[N+](/[O-])O	138 ± 2
N#CC(O)C[N+](=O)[O-]	209 ± 2
N#CCC(O)[N+](=O)[O-]	210 ± 2
N=C(O)/C=C/[N+](=O)[O-]	228 ± 2
CC(C)(C)/C=C/C#N.c1cc[nH]c1
CC(C)(C)/C=C/C(=N)n1cccc1	258 ± 4
C=P.N#C/C=C\C1CO1
C1=C[C@H]([C@@H]2CO2)CPN=1	103 ± 3
C1=C[C@H]([C@H]2CO2)PCN=1	114 ± 3
C1=C[C@H]([C@@H]2CO2)PCN=1	116 ± 3
CPC(C#N)/C=C1/CO1	116 ± 3
C=P[C@H](C#N)C[C@H]1CO1	132 ± 3
CPN=C=C=CC1CO1	134 ± 3
PCN=C=C=CC1CO1	173 ± 3
C=C1[SiH2]CC2CC=C1N2
C=C[C-]1[NH+]=CC[SiH2]C1=C	189 ± 3
N#C/C=C\B(O)O.S
N#C/C=C\B(O)S.O	131 ± 2
C=CC#N.OB(O)S	220 ± 2
O=[N+]([O-])C(c1ccccc1)C1CCC1
C(=C1CCC1)c1ccccc1.O=NO	204 ± 4
C=C.C=CC(c1ccccc1)[N+](=O)[O-]	294 ± 9
N#C/C=C\[N+](=O)[O-]
N#C/C=C\ON=O	227 ± 2
N#CC1C=[N+]([O-])O1	228 ± 2
N#CC=C=[N+]([O-])O	253 ± 2
O=C=N/C=C\N=O	273 ± 2